[R]CSC(C)=O (loss of ketene): calculated barriers for 27 substituents R (electronic energies, gas phase; products apart; closed-shell steps only; lowest routes found)

R = 2-furyl: CC(=O)SCc1ccco1 → C=C=O.SCc1ccco1

| R | barrier (kcal/mol) | reaction energy (kcal/mol) |
|---|---|---|
| oxiranyl | 68.3 ± 0.6 | +34.8 ± 0.6 |
| 2-oxopropyl | 69.2 ± 0.7 | +35.2 ± 0.6 |
| difluoromethyl | 68.5 ± 0.6 | +34.7 ± 0.6 |
| phenoxy | 67.9 ± 0.8 | +32.9 ± 0.8 |
| fluoromethyl | 69.1 ± 0.5 | +35.0 ± 0.5 |
| benzyl | 68.5 ± 0.8 | +35.4 ± 0.8 |
| cyclobutyl | 68.4 ± 0.6 | +35.3 ± 0.6 |
| dimethylphosphino | 68.9 ± 0.6 | +35.4 ± 0.6 |
| fluoro | 62.6 ± 0.4 | +33.4 ± 0.4 |
| 4-pyridyl | 67.6 ± 0.8 | +35.9 ± 0.8 |
| dimethylamino | 69.3 ± 0.6 | +33.0 ± 0.6 |
| dihydroxyboryl | 74.1 ± 0.6 | +35.8 ± 0.6 |
| ethyl | 68.8 ± 0.5 | +35.8 ± 0.5 |
| cyanomethyl | 64.5 ± 0.6 | +35.3 ± 0.6 |
| 2-furyl | 67.9 ± 0.7 | +35.8 ± 0.7 |
| methoxycarbonyl | 67.3 ± 0.7 | +35.0 ± 0.6 |
| trifluoromethyl | 69.2 ± 0.6 | +34.5 ± 0.6 |
| cyclopropyl | 68.9 ± 0.6 | +35.5 ± 0.6 |
| 2-thienyl | 68.4 ± 0.7 | +35.9 ± 0.7 |
| acetoxy | 68.2 ± 0.6 | +31.7 ± 0.6 |
| methyl | 68.8 ± 0.4 | +35.7 ± 0.4 |
| propargyl | 69.0 ± 0.6 | +35.0 ± 0.6 |
| nitro | 64.9 ± 0.6 | +34.1 ± 0.6 |
| H | 68.3 ± 0.4 | +35.6 ± 0.3 |
| methylthio | 68.2 ± 0.5 | +34.5 ± 0.5 |
| carboxy | 67.5 ± 0.6 | +35.3 ± 0.6 |
| tert-butyl | 68.4 ± 0.6 | +35.9 ± 0.6 |